[1,3] shift of a group, calculated barrier and reaction energy (gas phase, no zero-point energy; closed-shell steps only; machine-learned potential)

(barrier, reaction energy; kJ/mol)
- C=C(OC)SC(C)(O)COC → CCC(=O)SC(C)(O)COC: 285 ± 3, -131 ± 3
- C[C@H]1SCC[C@H]([SiH3])C1=O → CC1SCCC=C1O[SiH3]: 110 ± 3, -47 ± 3
- CSN=C=C=S → CC(=C=S)N=S: 224 ± 9, -23 ± 9
- NCC1=CN1N → NCC1=NC1N: 150 ± 2, -228 ± 2